Computed reactions, easiest found (gas phase, no zero-point energy; relative to the pair in contact; products in contact; ±0.02 eV)

**COC(=O)C#N.[Cl-]**
  CCl.N#CC(=O)[O-]   barrier 0.53 eV, reaction energy -0.36 eV  (substitution at carbon)
  C=O.N=C=C([O-])Cl   barrier 3.11 eV, reaction energy 2.60 eV

**N#CCC(=O)O.[Br-]**
  Br.N#C/C=C(\[O-])O   barrier 1.14 eV, reaction energy 1.02 eV  (hydrogen transfer between molecules)
  N=C=CC(=O)O.[Br-]   barrier 1.16 eV, reaction energy 0.55 eV  (hydrogen shift, carried by another molecule)
  O=C(O)CBr.[C-]#N   barrier 2.07 eV, reaction energy 1.88 eV  (substitution at carbon)

**N#Cc1ccco1.[F-]**
  N#C[C-]1C=CC(F)O1   barrier 0.56 eV, reaction energy 0.46 eV  (addition)
  F.N#CC#C/C=C\[O-]   barrier 1.23 eV, reaction energy 0.38 eV
  C#C/C=C(\[O-])C#N.F   barrier 1.33 eV, reaction energy 0.49 eV
  N#C/C([O-])=C/C=C/F   barrier 1.51 eV, reaction energy -0.11 eV
  Fc1ccco1.[C-]#N   barrier 1.64 eV, reaction energy 1.07 eV  (substitution at carbon)
  N#C/C(F)=C/C=C\[O-]   barrier 1.74 eV, reaction energy -0.11 eV
  N#C/C(F)=C\C=C/[O-]   barrier 1.75 eV, reaction energy -0.02 eV
  [CH-]=CO/C(C#N)=C\F   barrier 3.29 eV, reaction energy 3.09 eV
  [CH-]=C(C#N)O/C=C/F   barrier 3.44 eV, reaction energy 2.55 eV
  C#COC(=[CH-])C#N.F   barrier 3.62 eV, reaction energy 3.36 eV

**C=[O+]C.N#CCCO**
  C=O.C[OH+]CCC#N   barrier 0.93 eV, reaction energy 0.53 eV  (substitution at carbon)